Computed reactions and barriers (gas phase, no zero-point energy; products apart; closed-shell steps only)

reactant: C=C[C@@H](CO)C[C@H:1]1[CH2:2][O:3]1
product: C=CC(CO)C[CH2:1][CH:2]=[O:3]
bonds: broken C1–O3, C2–H4; formed C1–H4
reaction energy: -22.1 ± 0.4 kcal/mol
barrier: 62.6 ± 2.0 kcal/mol

reactant: C=C[C@@H](CO)C[C@H:1]1[CH2:2][O:3]1
product: C=CC(CO)C[C:1]([CH3:2])=[O:3]
bonds: broken C1–H4, C2–O3; formed C2–H4
reaction energy: -29.5 ± 0.4 kcal/mol
barrier: 64.9 ± 2.0 kcal/mol

reactant: C=C[C@H:1](C[C@H]1CO1)[CH2:2][OH:3]
product: C=C[CH2:1]CC1CO1.[CH2:2]=[O:3]
bonds: broken C1–C2, O3–H4; formed C1–H4
reaction energy: 19.0 ± 0.4 kcal/mol
barrier: 92.6 ± 0.4 kcal/mol

reactant: C=C[N:1]1C=C(CC)[NH:2][N:3]=[C:4]1C
product: C=C/[N:1]=C/C(CC)=[NH:2].C[C:4]#[N:3]
bonds: broken N1–C4, N2–N3
reaction energy: -2.2 ± 0.8 kcal/mol
barrier: 46.3 ± 0.8 kcal/mol

reactant: C=CN1[CH:1]=C([CH2:2]C)N[N:3]=[C:4]1C
product: C=CN1[C@@H:1]2/C(=[CH:2]\C)N[NH:3][C@:4]12C
bonds: broken C2–H5; formed C1–C4, N3–H5
reaction energy: 26.6 ± 0.8 kcal/mol
barrier: 89.1 ± 0.8 kcal/mol

reactant: C=CN1C=C(CC)[NH:1]N=[C:2]1C
product: C=CN1C=C(CC)[N:1]=N[CH:2]1C
bonds: broken N1–H3; formed C2–H3
reaction energy: 9.5 ± 0.8 kcal/mol
barrier: 93.2 ± 0.8 kcal/mol

reactant: CO[C][C:1]1=NC=C(C)[CH2:2]N1
product: CO[C][CH:1]1N=CC(C)=[CH:2]N1
bonds: broken C2–H3; formed C1–H3
reaction energy: 6.4 ± 0.7 kcal/mol
barrier: 56.2 ± 0.7 kcal/mol

reactant: CO[C:1]C1=NC=C(C)[CH2:2]N1
product: CO/[CH:1]=C1\N=CC(C)=[CH:2]N1
bonds: broken C2–H3; formed C1–H3
reaction energy: -37.2 ± 0.7 kcal/mol
barrier: 57.2 ± 0.8 kcal/mol